[1,5] hydrogen shift, calculated (electronic energies, gas phase; closed-shell steps only)

(barrier, reaction energy; kJ/mol)
CC(=O)/C(C)=C1/CC=CN1 | C/C(O)=C(\C)C1=NC=CC1 | 31 ± 3 | 12 ± 3
C=C=C(C)NC1(S)PC1(S)S | C=C/C(C)=[NH+]/C1([S-])PC1(S)S | 118 ± 3 | -26 ± 3
N/C=C\C=O | N=C/C=C\O | 177 ± 1 | 66 ± 1
C/C=C(C)/C(Br)=C(\C)P(C)N | C=C(/C(Br)=C(/C)CC)P(C)N | 167 ± 3 | 1 ± 3
NCc1ccccc1 | NCC1=C=CC=CC1 | 442 ± 2 | 315 ± 2
O=C/C=C\S | O/C=C\C=S | 18 ± 1 | -8 ± 1
CC/C=C\C=O | C/C=C/C=C\O | 134 ± 1 | 19 ± 1
O=C=C1C=CCN1 | O=Cc1ccc[nH]1 | 208 ± 2 | -173 ± 2
O=C/C=C\c1ccc(F)cc1 | O=C=C/C=C1/C=CC(F)=CC1 | 189 ± 3 | 110 ± 3
O=C/C=C\CF | O/C=C\C=C\F | 135 ± 2 | 21 ± 2
COC(C#CO)=C(C)C | C=C(C)C(=C=CO)OC | 160 ± 2 | -44 ± 2
CC#Cc1sc(C)cc1C | C=c1cc(C)sc1=C=CC | 222 ± 3 | 69 ± 3
C/N=C(/[SiH3])N=O | C=N/C([SiH3])=N\O | 98 ± 9 | -71 ± 9
C=CN/C(O)=C(\Br)C(=C)C | C=CNC(=O)C(Br)=C(C)C | 63 ± 3 | -88 ± 3
NCc1ccccc1 | NC=C1C=CCC=C1 | 384 ± 2 | 90 ± 2
C=C=C(N)/C(C)=C/O | C#C/C(N)=C(\C)CO | 311 ± 2 | 15 ± 2
O=C/C=C/C(F)F | O/C=C\C=C(F)F | 309 ± 2 | 38 ± 2
C#C/C=C\C=O | C=C=CC=C=O | 201 ± 1 | 6 ± 1
BCc1ccc(NC#N)[nH]1 | BCc1ccc(NC#[NH+])[n-]1 | 265 ± 3 | 213 ± 3
S=C=C=CC1CN1 | SC#C/C=C1\CN1 | 275 ± 2 | 51 ± 2